Easiest reactions found, calculated (electronic energies, gas phase; reactants and products apart; closed-shell steps only)

reactant: CCC(C)C1CCC1
product: C=C.C=CC(C)CC
barrier: 68.0 ± 2.0 kcal/mol
reaction energy: +22.4 ± 0.3 kcal/mol

reactant: CCC(C)C1CCC1
product: C=C(CC)C(C)CC
barrier: 79.3 ± 2.0 kcal/mol
reaction energy: -5.2 ± 0.3 kcal/mol

reactant: CCC(C)C1CCC1
product: C=C[C@H](C)[C@H](C)CC
barrier: 79.7 ± 2.0 kcal/mol
reaction energy: -2.7 ± 0.3 kcal/mol

* * *

reactant: C=C(CC)C[SiH](CC)NC
product: C=C(CC)C/[SiH]=N\C.CC
barrier: 81.5 ± 0.7 kcal/mol
reaction energy: +48.5 ± 0.7 kcal/mol

reactant: C=C(CC)C[SiH](CC)NC
product: CC[Si@H](C[C@H]1C[C@H]1C)NC
barrier: 81.7 ± 2.1 kcal/mol
reaction energy: +8.9 ± 0.7 kcal/mol

reactant: C=C(CC)C[SiH](CC)NC
product: CC[C@H]1CN(C)[Si@@H](CC)C1
barrier: 81.9 ± 0.7 kcal/mol
reaction energy: -9.4 ± 0.7 kcal/mol

reactant: C=C(CC)C[SiH](CC)NC
product: C=C(C)CC.CC/[SiH]=N\C
barrier: 82.8 ± 0.7 kcal/mol
reaction energy: +50.4 ± 0.7 kcal/mol

reactant: C=C(CC)C[SiH](CC)NC
product: CC[C@H]1CCN[Si@@H](CC)C1
barrier: 104.7 ± 0.9 kcal/mol
reaction energy: -18.6 ± 0.7 kcal/mol

* * *

reactant: CC(=O)N1[SiH2]N(C)CC1O
product: C/C(O)=N\[SiH2]N(C)CC=O
barrier: 25.7 ± 0.7 kcal/mol
reaction energy: +19.6 ± 0.7 kcal/mol

reactant: CC(=O)N1[SiH2]N(C)CC1O
product: CC(=O)N[SiH2]N(C)CC=O
barrier: 57.6 ± 0.7 kcal/mol
reaction energy: +3.9 ± 0.7 kcal/mol

reactant: CC(=O)N1[SiH2]N(C)CC1O
product: C/C(O)=N/[SiH2]N(C)/C=C\O
barrier: 75.6 ± 0.7 kcal/mol
reaction energy: +24.4 ± 0.7 kcal/mol

* * *

reactant: CC(F)BN.CSCCC=N
product: CSC[C@H](C=N)B(N)[C@@H](C)F.[H][H]
barrier: 57.6 ± 0.8 kcal/mol
reaction energy: +3.2 ± 0.8 kcal/mol

reactant: CC(F)BN.CSCCC=N
product: CSCC[C@H](N)[C@](C)(F)BN
barrier: 84.9 ± 0.8 kcal/mol
reaction energy: -22.4 ± 0.8 kcal/mol

reactant: CC(F)BN.CSCCC=N
product: CC(F)BNC=N.CCSC
barrier: 104.1 ± 0.8 kcal/mol
reaction energy: +0.8 ± 0.8 kcal/mol

* * *

reactant: BrC#CC1CS1.O=c1occ(CF)o1
product: O=C1O[C@](CF)(C[C@@H]([S-])C#CBr)C=[O+]1
barrier: 40.9 ± 2.2 kcal/mol
reaction energy: +30.6 ± 2.2 kcal/mol

reactant: BrC#CC1CS1.O=c1occ(CF)o1
product: O=C1OCC(CF)(C(Br)=C=C2CS2)O1
barrier: 40.9 ± 1.0 kcal/mol
reaction energy: -25.1 ± 1.0 kcal/mol

reactant: BrC#CC1CS1.O=c1occ(CF)o1
product: FCC1=COC2(OC(Br)=C=CCS2)O1
barrier: 42.7 ± 1.0 kcal/mol
reaction energy: +9.1 ± 1.0 kcal/mol

reactant: BrC#CC1CS1.O=c1occ(CF)o1
product: OC1(C(Br)=C=C2CS2)OC=C(CF)O1
barrier: 49.7 ± 1.0 kcal/mol
reaction energy: +3.5 ± 1.0 kcal/mol

* * *

reactant: O=C(S)Cc1ccc(F)cc1
product: OC(=S)Cc1ccc(F)cc1
barrier: 32.3 ± 0.8 kcal/mol
reaction energy: +2.0 ± 0.8 kcal/mol

reactant: O=C(S)Cc1ccc(F)cc1
product: O/C(S)=C/c1ccc(F)cc1
barrier: 67.5 ± 0.8 kcal/mol
reaction energy: +16.4 ± 0.8 kcal/mol

reactant: O=C(S)Cc1ccc(F)cc1
product: Cc1ccc(F)cc1.O=C=S
barrier: 70.5 ± 0.8 kcal/mol
reaction energy: -7.5 ± 0.8 kcal/mol